Calculated reaction energies (gas phase, electronic energies; relative to separate molecules; products apart, ions in contact; closed-shell steps only)

reaction, reaction energy (kJ/mol)
C/C=C/N(C)C.NO >> CCC(ON)N(C)C  -70 ± 2
C/C=C/N(C)C.NO >> CCC(NO)N(C)C  -77 ± 2
C/C=C/N(C)C.NO >> CC(CN(C)C)ON  -54 ± 2
C/C=C/N(C)C.NO >> C[C@H](N)[C@@H](O)N(C)C  -237 ± 2
C=C(C)P(C)C.NO >> CP(C)C(C)(C)ON  -65 ± 2
C=C(C)P(C)C.NO >> CP(C)C(C)(C)NO  -86 ± 2
C=C(C)P(C)C.NO >> C.C=C(C)P(C)ON  -41 ± 2
C=C(C)CC#N.NO >> CC(C)(CC#N)ON  -89 ± 2
C=C(C)CC#N.NO >> C=C(C)CC(=N)ON  -48 ± 2
C=C(C)CC#N.NO >> C=C(C)CC(=N)NO  -53 ± 2
C=C(C)CC#N.NO >> CC(CC#N)CON  -66 ± 2
C=C(C)CC#N.NO >> CC(CC#N)CNO  -90 ± 2
C=C(C)CC.NO >> CCC(C)(C)ON  -81 ± 2
C=C(C)CC.NO >> CCC(C)CON  -57 ± 2
C=C(C)CC.NO >> CCC(C)CNO  -76 ± 2
C=C(C)c1cccs1.NO >> CC(C)=C1C=CC=[S+]1.N[O-]  114 ± 9
C=C(C)c1cccs1.NO >> CC(C)(NO)c1cccs1  -84 ± 3
C=C(C)c1cccs1.NO >> CC(CON)c1cccs1  -47 ± 3
C=C(C)c1cccs1.NO >> C=C(C)[C@H]1SC=C[C@@H]1NO  6 ± 3
C=C(C)CF.NO >> CC(C)(CF)ON  -85 ± 2
C=C(C)CF.NO >> C/C(=C/F)CO.N  -156 ± 2
C=C(C)CF.NO >> CC(C)(CF)NO  -100 ± 2
C=C(C)CF.NO >> CC(CF)CNO  -86 ± 2
C=C(C)CF.NO >> CC(CF)CON  -65 ± 2